[1,3] hydrogen shift, calculated (electronic energies, gas phase; closed-shell steps only; from a machine-learned potential, ±0.7 kcal/mol)

barrier, reaction energy in kcal/mol
CC(=O)CCC(=O)NCCF | C=C(O)CCC(=O)NCCF | 71 | 10
CP(C)CNC(=O)CS | CP(C)C[NH2+]/C([O-])=C\S | 76 | 37
O=C1NC(=O)[C@H]([C@H]2CO2)N1 | O=c1[nH]c(O)c(C2CO2)[nH]1 | 80 | 20
CS(=O)(=O)CNC(=O)CC#N | CS(=O)(=O)C/N=C(/O)CC#N | 55 | 14
CS(=O)C1NC(=O)NC1=O | C[S+](O)c1[nH]c(=O)[nH]c1[O-] | 45 | 24
CC(=O)CCNC(=O)CC(C)=O | CC(=O)CC(=O)NC/C=C(/C)O | 74 | 6